Easiest reactions found, calculated (electronic energies, gas phase; relative to separate molecules; products in contact; machine-learned potential)

CC#CPC.FC1=CN=NC1
* CPC1=C(C)C2(F)C=NN1C2, Ea = 21.0 ± 0.8 kcal/mol; ΔE -27.5 ± 0.8 kcal/mol  ([4+2] cycloaddition)
* CPC1=C(C)N2CC1(F)C=N2, Ea = 21.3 ± 0.8 kcal/mol; ΔE -29.0 ± 0.8 kcal/mol  ([4+2] cycloaddition)
* CP/C=C(\C)n1cc(F)cn1, Ea = 26.1 ± 0.8 kcal/mol; ΔE -57.5 ± 0.8 kcal/mol  (addition)
* CP=C=C(C)[C@H]1N=NC[C@@H]1F, Ea = 26.8 ± 0.8 kcal/mol; ΔE -29.6 ± 0.8 kcal/mol  (addition)
* CC#C[P-]C.FC1C=[N+]=NC1, Ea = 31.1 ± 2.1 kcal/mol; ΔE 26.3 ± 2.1 kcal/mol  (hydrogen transfer between molecules)
* CC#CP(C)N1CC(F)C=N1, Ea = 35.2 ± 0.8 kcal/mol; ΔE -37.2 ± 0.8 kcal/mol  (addition)
* C=C=C=[PH+]C.FC1=C[N-]NC1, Ea = 39.7 ± 2.1 kcal/mol; ΔE 37.3 ± 2.1 kcal/mol  (hydrogen transfer between molecules)